Calculated reactions, lowest barriers found (electronic energies, gas phase; ±0.6 kcal/mol)

{
  "reactant": "CCC(=O)[C@@]1(Cl)C[C@H]1O",
  "reactions_kcal_mol": [
    {
      "product": "CC/C(O)=C(\\Cl)CC=O",
      "barrier": 13.5,
      "reaction_energy": -4.8
    },
    {
      "product": "CCC(=O)C(C)(Cl)C=O",
      "barrier": 76.9,
      "reaction_energy": -13.8
    }
  ]
}